Lowest calculated barriers found (gas phase, electronic energies; relative to separate molecules; products apart, ions in contact; closed-shell steps only)

{"reactant": "CC/C(O)=C(/C)C[SiH3]", "reactions_ev": [{"product": "CCC(=O)C(C)C[SiH3]", "barrier": 2.68, "reaction_energy": -0.44, "error": 0.03, "type": "[1,3] hydrogen shift"}, {"product": "CC1=C(O)C(C)[SiH2]C1.[H][H]", "barrier": 3.42, "reaction_energy": 0.48, "error": 0.02, "type": "loss of hydrogen"}, {"product": "C.C=C(O)/C(C)=C\\[SiH3]", "barrier": 3.52, "reaction_energy": 0.74, "error": 0.09, "type": "loss of methane"}, {"product": "CC=C=C(C)C[SiH3].O", "barrier": 3.61, "reaction_energy": 1.16, "error": 0.03, "type": "loss of water"}, {"product": "CC.CC(=C=O)C[SiH3]", "barrier": 3.92, "reaction_energy": 0.85, "error": 0.02, "type": "loss of ethane"}]}


{"reactant": "Cc1cnc(=O)oc1.O[C@@H]1C[C@H](F)C1", "reactions_ev": [{"product": "CC1=CO[C@](O)(O[C@@H]2C[C@H](F)C2)N=C1", "barrier": 1.51, "reaction_energy": -0.19, "error": 0.04, "type": "addition"}]}


{"reactant": "C=[O+]CCO", "reactions_ev": [{"product": "C1C[OH+]CO1", "barrier": 0.05, "reaction_energy": -0.14, "error": 0.01, "type": "ring closure (ring of 5)"}, {"product": "C1C[OH+]1.C=O", "barrier": 1.2, "reaction_energy": 1.06, "error": 0.01, "type": "loss of formaldehyde"}, {"product": "C=[O+]C(C)O", "barrier": 1.26, "reaction_energy": -0.41, "error": 0.01}, {"product": "C=O.CC=[OH+]", "barrier": 1.28, "reaction_energy": -0.27, "error": 0.01, "type": "loss of formaldehyde"}, {"product": "COCC=[OH+]", "barrier": 1.45, "reaction_energy": -0.14, "error": 0.01, "type": "[1,4] hydrogen shift"}]}


{"reactant": "COC(CC(F)(F)F)(OC)P(C)C", "reactions_ev": [{"product": "COC(C=C(F)F)(OC)P(C)C.F", "barrier": 3.18, "reaction_energy": 1.29, "error": 0.04, "type": "loss of hydrogen fluoride"}, {"product": "C=O.COC(CC(F)(F)F)P(C)C", "barrier": 3.42, "reaction_energy": 0.53, "error": 0.1, "type": "loss of formaldehyde"}, {"product": "CCC(F)(F)F.COC(=O)P(C)C", "barrier": 4.36, "reaction_energy": -1.0, "error": 0.04}]}


{"reactant": "CC1=C(O)CNC1=S", "reactions_ev": [{"product": "CC1=C(O)CN=C1S", "barrier": 1.83, "reaction_energy": 0.54, "error": 0.02, "type": "[1,3] hydrogen shift"}, {"product": "Cc1c(O)c[nH]c1S", "barrier": 3.3, "reaction_energy": 0.32, "error": 0.02, "type": "[1,5] hydrogen shift"}, {"product": "CNC(=S)C(C)=C=O", "barrier": 3.93, "reaction_energy": 0.74, "error": 0.02}]}


{"reactant": "COCC(OC)OC", "reactions_ev": [{"product": "CO.CO/C=C/OC", "barrier": 3.03, "reaction_energy": 0.91, "error": 0.01, "type": "loss of methanol"}, {"product": "COC.COCC=O", "barrier": 3.22, "reaction_energy": 0.56, "error": 0.01}, {"product": "C=C(OC)OC.CO", "barrier": 3.49, "reaction_energy": 0.54, "error": 0.01, "type": "loss of methanol"}, {"product": "COC(C)(OC)OC", "barrier": 3.78, "reaction_energy": -0.57, "error": 0.01}, {"product": "C.COC(C=O)OC", "barrier": 3.8, "reaction_energy": 0.06, "error": 0.09, "type": "loss of methane"}, {"product": "CO.COC1COC1", "barrier": 4.16, "reaction_energy": 0.98, "error": 0.01, "type": "loss of methanol"}, {"product": "CCOC(O)COC", "barrier": 4.86, "reaction_energy": -0.7, "error": 0.09}]}